Lowest calculated barriers found (gas phase, no zero-point energy; from a machine-learned potential, ±1.8 kJ/mol)

Start: F[C@]12N[C@]1(Cl)O2

| product | barrier (kJ/mol) | reaction energy (kJ/mol) |
|---|---|---|
| O=C(Cl)N[C]F | 12 | -270 |
| O=C(F)N[C]Cl | 13 | -283 |